Easiest reactions found, calculated (gas phase, no zero-point energy; products apart; closed-shell steps only; machine-learned potential)

Reactant: CC(O)=C=C=C=O
Product: CC(=O)C1=CC1=O
Reaction energy: -0.36 ± 0.01 eV
Barrier: 1.88 ± 0.09 eV

Reactant: CC(O)=C=C=C=O
Product: CC(=O)C=C=C=O
Reaction energy: -0.81 ± 0.01 eV
Barrier: 2.06 ± 0.09 eV

Reactant: CC(O)=C=C=C=O
Product: C=C(O)C#CC=O
Reaction energy: -0.28 ± 0.01 eV
Barrier: 2.26 ± 0.01 eV

Reactant: CC(O)=C=C=C=O
Product: C=C=C=C=C=O.O
Reaction energy: 0.95 ± 0.01 eV
Barrier: 3.48 ± 0.01 eV

Reactant: CC(O)=C=C=C=O
Product: O=C=CC1=C(O)C1
Reaction energy: 0.45 ± 0.01 eV
Barrier: 3.84 ± 0.01 eV


Reactant: CC(C)(C)/[O+]=C1/C=C(Br)C(=O)O1
Product: CC(C)(C)[OH+]C([O-])=C=C(Br)C#[O+]
Reaction energy: 3.03 ± 0.04 eV
Barrier: 3.70 ± 0.04 eV